Calculated relative energies of isomers, kJ/mol (gas phase, electronic energies; best shapes found; machine-learned potential, ±4 kJ/mol)

C[C@H]1CC(C)(C)[C@](N)(SN)O1 < C[C@H]1NS[C@](N)(C(C)(C)C)O1 < C=COC(N)(SN)C(C)(C)C
0, 4, 91

O=C1NC(=O)[C@H](C(F)(F)F)[C@H]1[SiH3] < O=C1N=C(O)[C@H]([SiH3])[C@H]1C(F)(F)F < O=C1N=C(O)[C@H](C(F)(F)F)[C@H]1[SiH3] < O=C1NC(O)=C([SiH3])C1C(F)(F)F < O=C1NC(O)=C(C(F)(F)F)C1[SiH3] < NC(=O)C(C([SiH3])=C=O)C(F)(F)F < NC(=O)C([SiH3])C(=C=O)C(F)(F)F < O=CNC(=O)C(C=[SiH2])C(F)(F)F
0, 66, 67, 72, 76, 98, 139, 208